Computed reactions and their energies (electronic energies, gas phase; relative to separate molecules; machine-learned potential, ±0.7 kcal/mol)

reaction, reaction energy (kcal/mol)
Br.O=C1C=C([SiH3])C(=O)N1>>O=C1C=C([SiH3])C(O)(Br)N1,+3
Br.O=C1C=C([SiH3])C(=O)N1>>NC(=O)/C([SiH3])=C\C(=O)Br,+5
Br.O=C1C=C([SiH3])C(=O)N1>>O=C1CC([SiH3])(Br)C(=O)N1,-16
Br.O=C1C=C([SiH3])C(=O)N1>>O=C1NC(=O)[C@H](Br)[C@H]1[SiH3],-16